Easiest reactions found, calculated (electronic energies, gas phase; relative to separate molecules; machine-learned potential, ±1 kcal/mol)

{"reactant": "NCC(=O)NO.O=c1nc(F)on1Cl", "reactions_kcal_mol": [{"product": "O=C(CNC(=O)/N=C(/F)ONCl)NO", "barrier": 23.3, "reaction_energy": -16.4}, {"product": "N/C=C(\\NO)OC1(F)NC(=O)N(Cl)O1", "barrier": 29.5, "reaction_energy": 2.4, "type": "addition"}, {"product": "NCC(=O)NOC(=O)/N=C(/F)ONCl", "barrier": 36.0, "reaction_energy": -7.8}, {"product": "NCC(=O)N(O)C1(F)NC(=O)N(Cl)O1", "barrier": 38.7, "reaction_energy": -19.1, "type": "addition"}, {"product": "N=C(F)ON(Cl)C(=O)NCC(=O)NO", "barrier": 39.1, "reaction_energy": -15.1}, {"product": "NCC(=O)N(O)C1(F)N=C(O)N(Cl)O1", "barrier": 66.3, "reaction_energy": -5.4, "type": "addition"}]}